Addition: 6 computed examples (gas phase, electronic energies; relative to the pair in contact; closed-shell steps only; from a machine-learned potential)

(barrier, reaction energy; kcal/mol)
CCCC(=O)F.[C-]#N → CCCC([O-])(F)C#N: 6.7 ± 0.6, -2.1 ± 0.6
CCCC(=O)F.[C-]#N → CCC[C-](F)OC#N: 69.3 ± 0.6, 51.5 ± 0.6
O=C(F)Cc1ccco1.O=[N+]=O → O=[N+]([O-])O/C(F)=C\C1C=CC=[O+]1: 59.9 ± 0.9, 23.6 ± 0.8
N#Cc1ccc(CC(=O)F)cc1.[C-]#N → N#C[C-]1C=CC(C#N)(CC(=O)F)C=C1: 24.3 ± 1.0, 11.0 ± 1.0
CCC(=O)F.O=P([O-])(O)O → CCC(O)(F)OP(=O)([O-])O: 40.4 ± 0.7, -5.6 ± 0.7
CC(=O)F.[C-]#N → CC([O-])(F)C#N: 6.4 ± 0.4, -2.1 ± 0.5